Lowest calculated barriers found (electronic energies, gas phase; relative to separate molecules; products apart, ions in contact; closed-shell steps only)

From CC(C)C(=O)F.S=NC1C[SiH2]1
→ CC(C)=C([O-])F.S=[NH+]C1C[SiH2]1: Ea = 26 ± 1 kcal/mol, ΔE = 16 ± 1 kcal/mol
→ CC(C)C(O)(F)S/N=C1/C[SiH2]1: Ea = 26 ± 1 kcal/mol, ΔE = -11 ± 1 kcal/mol

---

From C=C(O)CC(=N)CN
→ CC1(O)C/C(=C/N)N1: Ea = 65 ± 1 kcal/mol, ΔE = 8 ± 1 kcal/mol
→ C[C@@]1(O)CC(=N)[C@H]1N: Ea = 67 ± 2 kcal/mol, ΔE = 6 ± 1 kcal/mol
→ C=C(O)CC1(N)CN1: Ea = 77 ± 1 kcal/mol, ΔE = 14 ± 1 kcal/mol
→ C=C(O)C/C(N)=C\N: Ea = 86 ± 1 kcal/mol, ΔE = 6 ± 1 kcal/mol

---

From C[C@@H](O)N(O)C(=O)[C@H]1CO1
→ CC=O.O/N=C(/O)C1CO1: Ea = 27 ± 1 kcal/mol, ΔE = 23 ± 1 kcal/mol
→ CC=O.O=C(NO)C1CO1: Ea = 51 ± 1 kcal/mol, ΔE = 12 ± 1 kcal/mol
→ CC(O)N(O)C(=O)CC=O: Ea = 56 ± 2 kcal/mol, ΔE = -26 ± 1 kcal/mol
→ CC(=O)C(=O)N(O)C(C)O: Ea = 65 ± 2 kcal/mol, ΔE = -27 ± 1 kcal/mol